[1,5] hydrogen shift: 6 computed examples (gas phase, no zero-point energy; closed-shell steps only; machine-learned potential)

reaction energy, barrier in eV
CNC#C/N=C/OC → CN=C=C=NCOC: 0.66 ± 0.02, 3.67 ± 0.03
C=CC#CC(=O)SS → C=C=C=C=C(O)SS: 1.37 ± 0.02, 2.93 ± 0.03
C=C(CN)/C(C)=C\O → C/C(C=O)=C(/C)CN: -0.34 ± 0.02, 1.05 ± 0.02
C=C1N(C)CCN(O)C1(C)Cl → CC1=[N+](C)CCN([O-])C1(C)Cl: 1.44 ± 0.03, 1.62 ± 0.03
CCC#CC#CBr → CC=C=C=C=CBr: 0.06 ± 0.02, 3.35 ± 0.02
BC=C=C(F)C(NP)NCC → [BH2-]=C/C=C(\F)C(NCC)[NH+]=P: 0.21 ± 0.09, 0.96 ± 0.03